Computed barriers and reaction energies (gas phase, no zero-point energy; reactants and products apart)

reactant: C=CO[CH:2]=[CH2:1].O=CC[C:3]#C[OH:4]
product: C=CO[CH:2]([CH3:1])[C:3](=C=[O:4])CC=O
bonds: broken O4-H5; formed C1-H5, C2-C3
barrier: 0.43 ± 0.02 eV
reaction energy: -2.45 ± 0.02 eV

reactant: C=CO[CH:1]=[CH2:2].O=CC[C:3]#C[OH:4]
product: C=CO[CH2:1][CH2:2][C:3](=C=[O:4])CC=O
bonds: broken O4-H5; formed C1-H5, C2-C3
barrier: 0.98 ± 0.02 eV
reaction energy: -2.32 ± 0.02 eV

reactant: C=CO[CH:1]=[CH2:2].O=CCC#C[OH:3]
product: C=CO[CH2:1][CH2:2][O:3]C#CCC=O
bonds: broken O3-H4; formed C1-H4, C2-O3
barrier: 2.25 ± 0.02 eV
reaction energy: -0.66 ± 0.02 eV

* * *

reactant: CC1C[C:1]2=[N:2][N:3](C1)[N:4]2N(C)N
product: CC(C[C:1]#[N:2])C/[N:3]=[N:4]/N(C)N
bonds: broken C1-N4, N2-N3
barrier: 0.59 ± 0.09 eV
reaction energy: -4.09 ± 0.04 eV

reactant: CC1CC2=N[N:1](C1)[N:2]2N(C)N
product: CC1C/C(=[N:2]/N(C)N)N=[N:1]C1
bonds: broken N1-N2
barrier: 0.63 ± 0.04 eV
reaction energy: -3.20 ± 0.04 eV

* * *

reactant: B[CH:1]1/C(=[CH:3]/OCC)[C:2]1=C
product: B[C@@H:1]1C(=[C:2]=C)[C@@H:3]1OCC
bonds: broken C1-C2; formed C1-C3
barrier: 1.46 ± 0.03 eV
reaction energy: 0.35 ± 0.03 eV

reactant: BC1C(=C)/[C:1]1=C\[O:2][CH2:3][CH3:4]
product: B[C@@H]1C(=C)[C@H:1]1C=[O:2].[CH2:3]=[CH2:4]
bonds: broken O2-C3, C4-H5; formed C1-H5
barrier: 2.18 ± 0.03 eV
reaction energy: 0.11 ± 0.03 eV

reactant: CCO/C=C1/C([BH2:1])[C:2]1=[CH2:3]
product: CCO/C=C1/[C@@H]2[BH:1][C@:2]12[CH3:3]
bonds: broken B1-H4; formed B1-C2, C3-H4
barrier: 2.27 ± 0.03 eV
reaction energy: -0.47 ± 0.03 eV

reactant: C=C1C([BH2:1])/[C:2]1=[CH:3]/O[CH2:4]C
product: C=C1[C@@H]2[BH2-:1][C@@:2]12[CH2:3]/[O+]=[CH:4]/C
bonds: broken C4-H5; formed B1-C2, C3-H5
barrier: 3.25 ± 0.03 eV
reaction energy: 2.45 ± 0.09 eV

* * *

reactant: CC1=C[CH2:1][CH:2]1S
product: C/C(C=[CH2:1])=[CH:2]\S
bonds: broken C1-C2
barrier: 1.35 ± 0.02 eV
reaction energy: -0.41 ± 0.02 eV

reactant: CC1=C[CH2:1][CH:2]1S
product: C/C(C=[CH2:1])=[CH:2]/S
bonds: broken C1-C2
barrier: 1.91 ± 0.02 eV
reaction energy: -0.38 ± 0.02 eV

reactant: C[C:1]1=[CH:2]CC1[SH:3]
product: C[C@:1]12[C@H](C[CH2:2]1)[S:3]2
bonds: broken S3-H4; formed C1-S3, C2-H4
barrier: 2.39 ± 0.02 eV
reaction energy: -0.13 ± 0.02 eV

reactant: CC1=C[CH2:1][CH:2]1[SH:3]
product: C/C(=C/[CH3:1])[CH:2]=[S:3]
bonds: broken C1-C2, S3-H4; formed C1-H4
barrier: 2.84 ± 0.02 eV
reaction energy: -0.50 ± 0.02 eV

reactant: C[C:1]1=CC[CH:2]1[SH:3]
product: C/[CH:1]=C/C[CH:2]=[S:3]
bonds: broken C1-C2, S3-H4; formed C1-H4
barrier: 2.97 ± 0.02 eV
reaction energy: -0.20 ± 0.02 eV

reactant: CC1=C[CH2:1][CH:2]1[SH:3]
product: CC1=C[CH:1]=[CH:2]1.[SH2:3]
bonds: broken C1-H4, C2-S3; formed S3-H4
barrier: 3.25 ± 0.09 eV
reaction energy: 2.50 ± 0.02 eV

* * *

reactant: C([NH2:3])=[C:4]1COC1.O/N=C/C[C:2]#[N:1]
product: O/N=C/C[C:2](=[NH:1])[C:4]1(C=[NH:3])COC1
bonds: broken N3-H5; formed N1-H5, C2-C4
barrier: 0.99 ± 0.04 eV
reaction energy: -0.54 ± 0.04 eV

reactant: N#CC/[CH:1]=N/[OH:2].N[CH:3]=[C:4]1COC1
product: N#CC[C@@H:1](N=[O:2])[C@@H:3](N)[CH:4]1COC1
bonds: broken O2-H5; formed C1-C3, H5-C4
barrier: 1.03 ± 0.04 eV
reaction energy: -0.36 ± 0.04 eV

reactant: N[CH:3]=[C:4]1COC1.O/N=C/[CH2:2]C#[N:1]
product: N[CH:3]([N:1]=C=[CH:2]/C=N/O)[CH:4]1COC1
bonds: broken C2-H5; formed N1-C3, H5-C4
barrier: 1.26 ± 0.04 eV
reaction energy: -0.06 ± 0.04 eV

reactant: C([NH2:3])=[C:4]1COC1.N#CC/[CH:1]=[N:2]/O
product: N#CC[CH2:1][N:2](O)[C:4]1(C=[NH:3])COC1
bonds: broken N3-H5; formed C1-H5, N2-C4
barrier: 1.92 ± 0.04 eV
reaction energy: -0.65 ± 0.04 eV

* * *

reactant: C=C(C#CC)[C@@H](C)[C@@H:1]1C=C[O:2]1
product: C=C(C#CC)C(C)/[CH:1]=C/C=[O:2]
bonds: broken C1-O2
barrier: 1.12 ± 0.02 eV
reaction energy: -1.15 ± 0.02 eV